Calculated reactions (gas phase, no zero-point energy; reactants and products apart; ±0.5 kcal/mol)

reactant: C[C:1](CS)=[CH2:2].[NH3:3]
product: C[C:1](CS)([CH3:2])[NH2:3]
bonds: broken N3–H4; formed C1–N3, C2–H4
reaction energy: -17.3 kcal/mol
barrier: 54.6 kcal/mol

reactant: C[C:1](CS)=[CH2:2].[NH3:3]
product: C[CH:1](CS)[CH2:2][NH2:3]
bonds: broken N3–H4; formed C1–H4, C2–N3
reaction energy: -13.0 kcal/mol
barrier: 58.7 kcal/mol

* * *

reactant: ClC[SH:1].F[B:2](F)[F:3]
product: F[B:2](F)[S:1]CCl.[FH:3]
bonds: broken S1–H4, B2–F3; formed S1–B2, H4–F3
reaction energy: +19.0 kcal/mol
barrier: 32.3 kcal/mol

reactant: F[B:2](F)[F:3].S[CH2:1]Cl
product: F[B:2](F)[CH:1](S)Cl.[FH:3]
bonds: broken C1–H4, B2–F3; formed C1–B2, H4–F3
reaction energy: +32.6 kcal/mol
barrier: 66.2 kcal/mol

* * *

reactant: C#CC[SH:1].C[P:3](C)(C)=[CH2:2]
product: C#CC[S:1][P:3](C)(C)(C)[CH3:2]
bonds: broken S1–H4; formed S1–P3, H4–C2
reaction energy: -21.4 kcal/mol
barrier: -6.0 kcal/mol

reactant: C[P:4](C)(C)=[CH2:3].SC[C:1]#[CH:2]
product: C[P:4]1(C)(C)[CH:2]=[C:1](CS)[CH2:3]1
bonds: formed C1–C3, C2–P4
reaction energy: -28.6 kcal/mol
barrier: 20.0 kcal/mol